Computed reactions, easiest found (gas phase, no zero-point energy; relative to separate molecules; from a machine-learned potential, ±3 kJ/mol)

reaction, reaction energy, barrier (kJ/mol)
FB(F)F.O=C=C[N+](=O)[O-]>>O=[N+]=CC(=O)O[B-](F)(F)F  -20  30
FB(F)F.O=C=C[N+](=O)[O-]>>O=[N+]([O-])/C=C(/F)OB(F)F  16  136
FB(F)F.O=C=C[N+](=O)[O-]>>O=C(F)/C=[N+](\[O-])OB(F)F  -29  185